Hydrogen shift, calculated (gas phase, no zero-point energy; closed-shell steps only; from a machine-learned potential)

barrier in kcal/mol
- C/C(O)=[O+]/Cc1ccncc1 → CC(=O)OCC1=CC=[N+]=CC1: 26 ± 1
- CC1=C([S-])S[NH2+]C1=O → CC1C(=O)NSC1=S: 46 ± 1
- C[C@@H]1CNC[C@H](C)C1=O → CC1=C([O-])C(C)C[NH2+]C1: 60 ± 1
- CCON1BCCC1 → CCO[N+]1=CCC[BH2-]1: 67 ± 1
- CC1OC(N)=CS1 → CC1=[S+][CH-]C(N)O1: 68 ± 1
- CC1=C(C)SCO1 → CC1=[S+][CH-]OC1C: 69 ± 1
- CSC1(C)CCNCO1 → CSC1(C)[CH-]C[NH2+]CO1: 80 ± 1
- CC1=CNCC(O)C1 → CC1=C[NH2+]C[C-](O)C1: 81 ± 1
- COCO[SiH2]c1ccc(N)cc1 → COCO[SiH2]C1=CCC(=N)C=C1: 81 ± 1
- OB(O)CO[SiH2]c1cccs1 → O[B-](O)=CO[SiH2]C1=[S+]CC=C1: 84 ± 2
- CC1=NCOB1O → CC1=NC=[O+][BH-]1O: 87 ± 1
- C/[N+]([O-])=C/c1ccc(Cl)cc1 → CN(O)/C=C1\C=C=C(Cl)C=C1: 105 ± 1